Hydrogen transfer between molecules, calculated barrier and reaction energy (electronic energies, gas phase; relative to separate molecules; products in contact; from a machine-learned potential)

(barrier, reaction energy; kJ/mol)
- C/C(N)=C\C=N.C/N=C(/P)CN → C/C(N)=C\C=[NH2+].C/N=C(/[PH-])CN: 61 ± 4, +54 ± 4
- CS(=O)COS(C)(=O)=O.[CH2-][S+](C)C → C=S(=O)([O-])OCS(C)=O.C[S+](C)C: 78 ± 4, +14 ± 4
- SCCl.[CH2-][S+](C)C → C[S+](C)C.[S-]CCl: -25 ± 2, -92 ± 2
- CS(=O)(=O)CC=O.[CH2-][S+](C)C → CS(=O)([O-])=CC=O.C[S+](C)C: 21 ± 3, -59 ± 3
- O=C=C1CC=N1.O=CC(F)Br → O=CC1=[N+]=CC1.[O-]/C=C(\F)Br: 217 ± 9, +133 ± 10
- CC(=N)C12O[S+]1[C-]2C.O=C1CC(=S)S1 → CC(=[NH2+])C12O[S+]1[C-]2C.[O-]C1=CC(=S)S1: 78 ± 4, +73 ± 4